Calculated relative energies of isomers, kcal/mol (gas phase, electronic energies; best shapes found; from a machine-learned potential, ±0.6 kcal/mol)

C[C@@H]1CC(=O)[C@H](N)N1 < CC(N)CC(=O)C=N < C=CCC(=O)C(N)N < C[C@@H]1C[C@]2(O)N[C@@H]2N1
0.0, 11.2, 15.1, 24.8

CCCC1CS1 < C=C(C)SCC < C=CCSCC < CCSC1CC1 < C/C=[S+]/[CH-]CC
0.0, 1.6, 7.1, 11.3, 36.8

O/C(CF)=N\Br < OC1(F)CN1Br < O/C(CBr)=N/F < CC(=O)N(F)Br < C=C(O)N(F)Br
0.0, 24.2, 24.7, 42.8, 60.7

Cc1coc(=O)[nH]1 < Cc1coc(O)n1 < C/C(=C/O)N=C=O < C=C(C=O)/N=C/O
0.0, 9.6, 14.2, 29.0

C=C1CC(=O)SC1C < C=C1C=C(O)SC1C < C=CC(=C)CC(O)=S < C=C(C=C=O)C(C)S < CC1C/C1=C/C(O)=S
0.0, 14.2, 21.1, 27.0, 35.2

C=C(C(=O)Cl)C(=O)NO < C=C(C(=O)Cl)C(=O)ON < C=C1C(O)=NOC1(O)Cl < C=C(C(=O)Cl)/C(O)=[NH+]\[O-] < C=C(C(=O)Cl)C1(O)NO1
0.0, 4.9, 10.3, 19.1, 24.2

N#CC(N)C#CC=N < N#CC1N/C1=C/C=N < N#CC1NC1=C=CN < N#CC([NH3+])C#C[C-]=N
0.0, 0.2, 18.3, 62.8

C[C@@H]1[C@@H](C#N)C(=O)P1Br < C[C@@H]1[C@@H](C#N)P1C(=O)Br < C/C=C/C#[N+]/P=C(\[O-])Br < CC1C=C2N=P21C(=O)Br
0.0, 11.4, 28.4, 60.6

C[C@H]1C[C@](Br)(C=N)C1 < CC(C)CC(Br)=C=N < CC(C)CC1(Br)C=N1
0.0, 7.5, 20.4

N#CC1=CC=CCC1 < C=CC1CC=C1C#N < C=CC1(C#N)C=CC1 < N#C[C@@]12C=C[C@@H]1CC2
0.0, 32.3, 35.9, 37.7